Calculated reactions (gas phase, no zero-point energy; relative to separate molecules; closed-shell steps only)

From C/C=C(\C)C1CCPN1

| product | barrier (kcal/mol) | kind |
|---|---|---|
| C/C=C(\C)C(N)CC=P | 69.0 ± 0.6 |  |

From C[Si@@H]1CCC[C@@]1(C)Br

| product | barrier (kcal/mol) | kind |
|---|---|---|
| Br.CC1=CCC[SiH]1C | 41.6 ± 0.6 | loss of hydrogen bromide |
| Br.C=C1CCC[SiH]1C | 43.2 ± 0.6 | loss of hydrogen bromide |
| CC1(C)CCC[SiH]1Br | 44.8 ± 0.6 |  |
| C[C@@H]1[C@H](Br)CC[Si@H]1C | 52.3 ± 0.6 |  |
| Br.CC1=[Si](C)CCC1 | 58.4 ± 2.1 | loss of hydrogen bromide |
| C=[SiH]C(C)(Br)CCC | 88.2 ± 0.6 |  |

From O=C(CO[N+](=O)[O-])NCc1ccccc1

| product | barrier (kcal/mol) | kind |
|---|---|---|
| O=CC(=O)NCc1ccccc1.O=NO | 41.5 ± 1.1 |  |

From CC(C)(C)CC(=O)NCS

| product | barrier (kcal/mol) | kind |
|---|---|---|
| CC(C)(C)CC(=O)[NH2+]C[S-] | 48.7 ± 0.7 | [1,3] hydrogen shift |
| C=NC(=O)CC(C)(C)C.S | 57.7 ± 0.7 | loss of hydrogen sulfide |
| CC(C)(C)C.O=C=NCS | 88.5 ± 0.7 |  |
| CC(C)(C)CNCS.[C-]#[O+] | 109.6 ± 0.7 | loss of carbon monoxide |

From COCCNC(C)=O

| product | barrier (kcal/mol) | kind |
|---|---|---|
| COCC/N=C(\C)O | 48.1 ± 0.6 | [1,3] hydrogen shift |
| C=C(O)NCCOC | 66.6 ± 0.6 | [1,3] hydrogen shift |
| COCCOC(C)=N | 74.8 ± 0.6 | [1,3] shift of a group |
| C.COCCN=C=O | 88.0 ± 0.6 | loss of methane |
| C.CC(=O)NCC=O | 91.4 ± 0.6 | loss of methane |
| C=COC.CC(N)=O | 92.4 ± 0.6 |  |

From CC(=O)NCCc1ccccc1

| product | barrier (kcal/mol) | kind |
|---|---|---|
| CC1=NCC[C@@H]2C=CC=C[C@H]2O1 | 78.6 ± 0.8 |  |
| C.O=C=NCCc1ccccc1 | 87.5 ± 0.8 | loss of methane |

From CC(C)=NC1=CC1C

| product | barrier (kcal/mol) | kind |
|---|---|---|
| C/C=C\[C]N=C(C)C | 25.3 ± 0.6 | ring opening |
| C=C(C)/N=C1/CC1C | 59.9 ± 0.6 | [1,5] hydrogen shift |
| CC(C)(C)N=C1C=C1 | 80.0 ± 0.6 | [1,5] shift of a group |

From C=N[C@@H]1NCOC[C@]1(C)F

| product | barrier (kcal/mol) | kind |
|---|---|---|
| C=C(F)COCN/C=N/C | 57.1 ± 0.7 |  |
| C=NC1NCOC=C1C.F | 67.2 ± 0.7 | loss of hydrogen fluoride |
| C=NC(N=C)C(C)(F)CO | 67.5 ± 0.7 |  |
| C=NC(NC=O)C(C)(C)F | 95.3 ± 2.1 |  |

From CC(S)/C=N/O.N=CCCCl

| product | barrier (kcal/mol) | kind |
|---|---|---|
| C[C@@H](/C=N/O)S[C@@H](N)CCCl | 22.1 ± 0.8 | addition |
| C[C@@H](S)/C=N/O[C@@H](N)CCCl | 37.8 ± 0.8 | addition |
| CC(S)CN(O)N/C=C\CCl | 51.2 ± 0.8 | addition |
| CC(/C=N/O)SC=N.CCCl | 83.3 ± 0.8 |  |

From FCPC1NCO1

| product | barrier (kcal/mol) | kind |
|---|---|---|
| C=O.N=CPCF | 38.0 ± 0.5 | retro-[2+2] cycloaddition |
| C=N.O=CPCF | 40.6 ± 0.5 | retro-[2+2] cycloaddition |
| NCO/C=P/CF | 45.3 ± 0.5 |  |
| OCN/C=P/CF | 46.5 ± 0.5 |  |
| C=PC1NCO1.F | 55.1 ± 0.5 | loss of hydrogen fluoride |

From FC1=C=CCC2C=CC=CN12

| product | barrier (kcal/mol) | kind |
|---|---|---|
| FC1=C=CC/C=C/C=C\C=N\1 | 28.7 ± 0.8 | ring opening |
| FC1=C=CC[C-]2C=CCC=[N+]12 | 56.8 ± 0.9 | hydrogen shift |

From COCCC(Cl)CCSS

| product | barrier (kcal/mol) | kind |
|---|---|---|
| COCCC(Cl)CC[SH]=S | 43.2 ± 0.7 | [1,2] hydrogen shift |
| COCC/C=C/CSS.Cl | 54.8 ± 0.7 | loss of hydrogen chloride |
| COC/C=C/CCSS.Cl | 55.9 ± 0.7 | loss of hydrogen chloride |
| COCCC(CCl)CSS | 77.4 ± 0.7 |  |
| C.O=CCC(Cl)CCSS | 90.0 ± 2.1 | loss of methane |